Isomers by computed energy, kcal/mol (gas phase, electronic energies; best shapes found; from a machine-learned potential, ±0.8 kcal/mol)

| isomer | energy |
|---|---|
| C/C=C/COCOC(F)(F)F | 0.0 |
| C=CCCOCOC(F)(F)F | 1.8 |
| FC(F)(F)OCOCC1CC1 | 5.9 |